Computed reactions, easiest found (electronic energies, gas phase; machine-learned potential, ±2 kJ/mol)

From CN(C)/C=C/C=[N+]=[N-]

| product | reaction energy (kJ/mol) | barrier (kJ/mol) |
|---|---|---|
| CN(C)C1C=CN=N1 | -33 | 85 |
| CN(C)C=C=CN=N | 88 | 215 |